[1,3] shift of a group, calculated (gas phase, electronic energies; closed-shell steps only)

reaction energy, barrier in kcal/mol
COC#CC(O)SC → COC(O)=C=CSC: -17.0 ± 0.6, 53.6 ± 0.6
COC=C=C1CO1 → CO/C=C1/CC1=O: -21.6 ± 0.3, 51.1 ± 2.0
CC(F)C1=C(O)OCC1 → CC(F)C1(C(=O)O)CC1: -13.3 ± 0.6, 47.9 ± 0.6
FC(=C=S)N1COCS1 → FC1=NCOCSC1=S: -33.4 ± 0.6, 30.5 ± 2.1
C=C(Cl)N(C)P → C/N=C(\Cl)CP: -9.7 ± 0.4, 38.5 ± 0.5
O=C(Br)C1CNCO1 → BrC1=COCNCO1: +22.3 ± 0.6, 59.4 ± 0.6
CO/C(C)=C(/F)CO → CC(=O)C(C)(F)CO: -30.6 ± 0.6, 70.2 ± 0.6
C/C([SiH3])=C(\C)OCF → CC(=O)C(C)([SiH3])CF: -14.4 ± 0.6, 74.5 ± 0.6
CC1(CN)CC=CN1 → C[C@]1(CN)C[C@H]1C=N: +14.8 ± 0.6, 70.3 ± 2.1
CC1[BH-](/[S+]=C/Br)C1=O → C[C@H]1BS[C@@H](Br)C1=O: -72.7 ± 0.6, 9.3 ± 2.1
CSNC=O → CSOC=N: +20.1 ± 0.4, 51.4 ± 0.4
C=CC(F)NC(C)C → CC(C)NC/C=C/F: +8.7 ± 0.6, 77.8 ± 2.1